Computed reactions, easiest found (electronic energies, gas phase; products apart; closed-shell steps only)

Start: C/C=C\C1CCC1

| product | reaction energy (kcal/mol) | barrier (kcal/mol) |
|---|---|---|
| C=C/C=C/CCC | -8.0 ± 0.3 | 62.2 ± 0.3 |

* * *

Start: CC[C@@](S)(C/C=N/C)[C@H](C)F

| product | reaction energy (kcal/mol) | barrier (kcal/mol) |
|---|---|---|
| CC[C@@](S)(/C=C/NC)[C@H](C)F | 5.3 ± 0.8 | 64.7 ± 0.8 |

* * *

Start: C#C/C(C)=C(OBr)/C(C)=C\Cl

| product | reaction energy (kcal/mol) | barrier (kcal/mol) |
|---|---|---|
| CC(=C=CBr)C(=O)/C(C)=C\Cl | -43.6 ± 0.8 | 11.1 ± 2.2 |
| C#CC(=C)/C(OBr)=C(/C)CCl | 1.9 ± 0.8 | 43.9 ± 0.8 |
| C#C[C@@]1(C)C(OBr)=C(C)[C@H]1Cl | 6.0 ± 0.8 | 46.1 ± 0.8 |

* * *

Start: CNOC(C)(O)C(=O)C#CO

| product | reaction energy (kcal/mol) | barrier (kcal/mol) |
|---|---|---|
| C[NH+]1OC(C)(O)C([O-])=C=C1O | 13.9 ± 0.8 | 24.9 ± 0.8 |
| CNOC(C)(O)C(O)=C=C=O | -13.1 ± 0.8 | 37.4 ± 0.8 |
| CC(=O)C(=O)C#CO.CNO | 17.3 ± 0.8 | 55.0 ± 0.8 |
| C=C(O)ONC.O=C=C=CO | 13.3 ± 0.8 | 55.8 ± 0.8 |
| C=N.CC(O)(O)C(=O)C#CO | -15.6 ± 0.8 | 60.1 ± 0.8 |